Reactions found by calculation (gas phase, no zero-point energy; from a machine-learned potential, ±0.6 kcal/mol)

C[C:2](C)([O:1]C(=[NH2+])CO)[CH3:3]>>C[CH:2](C)[CH2:3][O:1]C(=[NH2+])CO
broken O1–C2, C3–H4; formed O1–C3, C2–H4
ΔE = 4 kcal/mol, activation energy 41 kcal/mol

CC(C)(C)[O:2][C:1](=[NH2+])C[OH:3]>>CC(C)(C)[OH+:2][C:1]1(N)C[O:3]1
broken O3–H4; formed C1–O3, O2–H4
ΔE = 51 kcal/mol, activation energy 74 kcal/mol

CC(C)(C)OC([CH2:1]O)=[NH2+:2]>>CC(C)(C)O/C(=[CH:1]\O)[NH3+:2]
broken C1–H3; formed N2–H3
ΔE = 27 kcal/mol, activation energy 82 kcal/mol